Lowest calculated barriers found (gas phase, electronic energies; reactants and products apart)

product, reaction energy, barrier (kcal/mol)

**CBC.CC(=O)OC#N**
CB(C)/N=C/OC(C)=O	-56.0 ± 0.6	6.5 ± 0.6  (addition)
CB/N=C(/C)OC(C)=O	-49.8 ± 0.6	18.0 ± 0.7
CBOC#N.CC(C)=O	-27.2 ± 0.6	28.9 ± 0.6

**CBC.N#COC(F)(F)F**
CB(C)/N=C\OC(F)(F)F	-60.3 ± 0.7	7.7 ± 0.7  (addition)
C#N.CB(C)OC(F)(F)F	-64.2 ± 0.7	29.2 ± 0.7
CB(C)F.N#COC(F)F	-47.7 ± 0.7	68.7 ± 0.7

**CBC.CC#CC#N**
CC#CC=NB(C)C	-35.0 ± 0.6	13.1 ± 0.6  (addition)
CC#C/C=N\B(C)C	-35.0 ± 0.6	13.4 ± 0.6  (addition)
CBN=C(C)C#CC	-30.7 ± 0.6	27.4 ± 0.6
CC=C=C=NB(C)C	-31.2 ± 0.6	32.4 ± 0.6  (addition)
CB/C(C)=C(/C)C#N	-35.9 ± 0.6	44.9 ± 0.6
CBC/C(C)=C\C#N	-38.2 ± 0.6	59.0 ± 0.6  (addition)
CB(C)C(C)=C=C=N	-8.9 ± 0.6	65.0 ± 0.6  (addition)

**CBC.N#Cc1cccs1**
C[B-](C)=N/C=C1\C=CC=[S+]1	-38.9 ± 0.7	9.3 ± 0.7  (addition)
CB(C)C1C=C(C#N)SC1	-11.9 ± 0.7	17.1 ± 0.7  (addition)
CB(C)[C@H]1C=CS[C@@H]1C#N	-10.8 ± 0.7	22.9 ± 0.7  (addition)
C/[BH-]=N\C(C)=C1/C=CC=[S+]1	-34.2 ± 0.7	26.2 ± 0.7
CB(C)C(=N)c1cccs1	-16.9 ± 0.7	27.4 ± 0.7  (addition)
CBCC1(C#N)C=CCS1	0.8 ± 0.7	56.7 ± 0.7  (addition)
CB(C)C1C=CSC1=C=N	13.1 ± 0.7	56.9 ± 0.7  (addition)
CBCC1CC=C(C#N)S1	-2.7 ± 0.7	90.9 ± 2.1  (addition)

**CBC.N#Cc1ccc(F)cc1**
CB(C)N=Cc1ccc(F)cc1	-38.7 ± 0.8	9.5 ± 0.8  (addition)
CB(C)/N=C\c1ccc(F)cc1	-38.7 ± 0.8	9.5 ± 0.8  (addition)
CB(C)C1CC(F)=CC=C1C#N	-2.0 ± 0.8	23.6 ± 0.9  (addition)
CBC[C@@]1(F)C=C[C@H](C#N)C=C1	13.2 ± 0.8	67.7 ± 0.8  (addition)

**CBC.N#Cc1ccc(N)cc1**
CB(C)[C@@]1(C#N)C=C[C@H](N)C=C1	8.8 ± 0.8	36.0 ± 0.8  (addition)
CB(C)N=C=C1C=CC(N)=CC1	-0.5 ± 0.8	42.0 ± 0.8  (addition)